Calculated reaction energies (gas phase, no zero-point energy; products apart; closed-shell steps only; from a machine-learned potential)

Start: O=C[C@@H](/C=C\[C@@H]1CO1)Oc1ccccc1
  O=C/C=C\CC(C=O)Oc1ccccc1   reaction energy -23.1 ± 0.6 kcal/mol
Start: CSC(C=O)/C=C/[SiH3]
  C=S.O=C/C=C\C[SiH3]   reaction energy +24.1 ± 0.6 kcal/mol
  C=S.O=C/C=C/C[SiH3]   reaction energy +22.2 ± 0.6 kcal/mol
  C=S.O/C=C\C=C\[SiH3]   reaction energy +29.9 ± 0.6 kcal/mol
  CS[C@@H]1C=C[C@H]([SiH3])O1   reaction energy +2.9 ± 0.6 kcal/mol
  CSC(/C=C/[SiH3])=C/O   reaction energy +2.2 ± 0.6 kcal/mol
Start: C=CC(C=O)CCl
  C=CC(=C)C=O.Cl   reaction energy +11.7 ± 0.5 kcal/mol
  C=C/C(=C\O)CCl   reaction energy +2.6 ± 0.5 kcal/mol
  C=C/C(=C/O)CCl   reaction energy +2.3 ± 0.5 kcal/mol
  C=CCC(Cl)C=O   reaction energy +0.1 ± 0.5 kcal/mol
  C=CC(Cl)CC=O   reaction energy -0.9 ± 0.5 kcal/mol
  C#C.O/C=C\CCl   reaction energy +45.1 ± 0.5 kcal/mol
Start: COCC(C=O)/C=C/CN
  COCC(=C\O)/C=C/CN   reaction energy -1.2 ± 0.7 kcal/mol
  C=O.CO/C=C/C=C/CN   reaction energy +21.9 ± 0.7 kcal/mol
  COC[C@@H]1[C@@H](O)[C@@H]1/C=C/N   reaction energy +12.1 ± 0.7 kcal/mol
  NCC[C@@H]1COC[C@@H]1C=O   reaction energy -16.9 ± 0.7 kcal/mol
Start: O=CC/C=C/C1CO1
  O=CC/C=C/CC=O   reaction energy -20.9 ± 0.3 kcal/mol
  O[C@@H]1C[C@@H]1/C=C1/CO1   reaction energy +24.7 ± 0.3 kcal/mol
  O/C=C/C=C/C1CO1   reaction energy +3.9 ± 0.3 kcal/mol
  O=CCC=C=CCO   reaction energy +1.7 ± 0.3 kcal/mol
Start: N/C=C/CC=O
  [NH2+]=C/C=C\C[O-]   reaction energy +47.2 ± 0.4 kcal/mol
  NC1CC=CO1   reaction energy -4.5 ± 0.4 kcal/mol
  N=C[C@@H]1C[C@H]1O   reaction energy +14.4 ± 0.4 kcal/mol
  N=C[C@@H]1C[C@@H]1O   reaction energy +16.2 ± 0.4 kcal/mol
  N=CCCC=O   reaction energy -2.7 ± 0.4 kcal/mol
  N/C=C/C=C/O   reaction energy +4.4 ± 0.4 kcal/mol
  C#CN.C=CO   reaction energy +49.4 ± 0.4 kcal/mol
Start: O=CC(Cl)/C=C/c1ccccc1
  O=C/C(Cl)=C/Cc1ccccc1   reaction energy -2.3 ± 0.8 kcal/mol
Start: N#CC(C=O)/C=C/c1ccco1
  N#CC1=COC(c2ccco2)C1   reaction energy -5.2 ± 0.8 kcal/mol
  O=C[C@@H]1C2=N[C@H]3C=COC3=C[C@H]21   reaction energy +47.1 ± 0.8 kcal/mol
  N#C/C(C=O)=C\Cc1ccco1   reaction energy -3.2 ± 0.8 kcal/mol
  N#C[C@@H](C=O)[C@@H]1C=C=C[C@@H]1C=O   reaction energy +70.7 ± 2.2 kcal/mol